Calculated reaction energies (gas phase, no zero-point energy; products apart; machine-learned potential, ±0.4 kcal/mol)

From CC(F)NCO

| product | reaction energy (kcal/mol) |
|---|---|
| C=CNCO.F | 20.1 |
| C/C=N\CO.F | 20.5 |
| C/C=N/CO.F | 17.7 |
| C=O.CC(N)F | 18.5 |
| C=NC(C)F.O | 16.2 |
| C=CN.C=O.F | 38.5 |
| C=CF.NCO | 31.0 |